Isomers, calculated energies in eV (gas phase, electronic energies; best shapes found; machine-learned potential, ±0.02 eV)

isomer,energy
CCC(C)(Br)C(=N)C#N,0.00
CC/C(C)=C(/Br)C1=NN1,2.59
CCC(C)(Br)C1=C2[N-][NH+]21,5.04

---

isomer,energy
CCC(C)(O)CBr,0.00
CCC(C)(Br)CO,0.04
C[C@H](Br)[C@H](C)CO,0.20